Loss of isocyanic acid: 7 computed examples (gas phase, electronic energies; products apart; closed-shell steps only; ±2 kJ/mol)

reaction energy, barrier in kJ/mol
- NC(=O)C1=CCC[Si]1(F)F → F[Si]1(F)C=CCC1.N=C=O: 77, 338
- C=C(OC#N)C1CC1 → C#CC1CC1.N=C=O: 26, 178
- C=CCB(O)OC#N → C=CCB=O.N=C=O: 72, 157
- C=C(OC#N)C1CC1 → C=C=C1CC1.N=C=O: 64, 220
- NC(=O)c1cnc[nH]1 → N=C=O.c1c[nH]cn1: 90, 314
- CCCC(O)C(N)=O → CCCCO.N=C=O: 85, 376
- N=C(O)C(=N)CCl → N=C=O.N=CCCl: 32, 369